Isomers by computed energy, kcal/mol (gas phase, electronic energies; best shapes found; from a machine-learned potential, ±0.6 kcal/mol)

isomer,energy
CC1(Cl)CC(=O)CS1,0
OC1=CSCC(Cl)C1,9
CC1(Cl)CC(O)=CS1,12
CC(C)(Cl)SC=C=O,21
C[C@]1(Cl)C[C@]1(O)C=S,38

isomer,energy
O=C(F)CCCl,0
O=C(CF)CCl,21
F[C@H]1O[C@@H]1CCl,38

isomer,energy
CC(F)CCCC(=O)O,0
C[C@]1(F)CCC[C@H](O)O1,6
CCCC(C)(F)OC=O,10
CC(O)(F)CCCC=O,15

isomer,energy
CCC(=O)CC(C)CC,0
CC[C@H]1C[C@H](C)CCO1,4
C=C[C@@H](C)C[C@@H](O)CC,17